Retro-[4+2] cycloaddition: 10 computed examples (electronic energies, gas phase; products apart; closed-shell steps only; machine-learned potential)

reaction energy, barrier in kcal/mol
- CC1CC(F)=C=NO1 → C=C(F)C#N.CC=O: -60 ± 1, 3 ± 1
- O=Nc1n[nH]o[nH]o1 → N=NC(=O)N=O.N=O: -11 ± 2, 6 ± 1
- C1=C2CCOC1CN2 → C=C1C=CCN1.C=O: -21 ± 1, 12 ± 1
- CCN1C(C)=C=NCC1(C)Cl → C=C(C)Cl.CC/N=C(\C)C#N: -19 ± 1, 37 ± 1
- FCCC1=C=CCCC1 → C=C.C=CC#CCCF: 18 ± 1, 48 ± 1
- FCCC1=C=CCCC1 → C#CC(=C)CCF.C=C: 19 ± 1, 49 ± 1
- CC(F)CC1=CNCNC1 → C=C(C=N)CC(C)F.C=N: 28 ± 1, 52 ± 1
- OCOC1=C=CC(O)(F)CO1 → C=O.OCOC#C/C=C(\O)F: 25 ± 1, 53 ± 1
- CC1=C=C(O)OCC1=O → C=O.CC(=C=O)C#CO: 32 ± 1, 57 ± 1
- C=C1C=C(C)OC(C)C1 → C=C=CC(C)=O.C=CC: 45 ± 1, 68 ± 1